Lowest calculated barriers found (gas phase, electronic energies; reactants and products apart; closed-shell steps only)

**CO/C=C\C#N**
→ CN=C=CC=O: activation energy 3.11 ± 0.02 eV, reaction energy 0.38 ± 0.02 eV  ([1,5] shift of a group)
→ CC(C#N)C=O: activation energy 3.22 ± 0.02 eV, reaction energy -0.64 ± 0.02 eV  ([1,3] shift of a group)
→ N=C1C=COC1: activation energy 3.40 ± 0.02 eV, reaction energy -0.20 ± 0.02 eV
→ C=CC#N.C=O: activation energy 3.48 ± 0.09 eV, reaction energy 0.65 ± 0.02 eV  (loss of formaldehyde)
→ COC=C=C=N: activation energy 4.69 ± 0.02 eV, reaction energy 1.51 ± 0.02 eV

**N#C/C=C\CCl**
→ C=CC(Cl)C#N: activation energy 2.56 ± 0.09 eV, reaction energy 0.29 ± 0.02 eV  ([1,3] shift of a group)
→ N=C=C/C=C/Cl: activation energy 2.73 ± 0.02 eV, reaction energy 1.02 ± 0.02 eV  ([1,5] hydrogen shift)
→ C=CC=C=NCl: activation energy 2.79 ± 0.09 eV, reaction energy 2.12 ± 0.02 eV  ([1,5] shift of a group)
→ N#C[C@@H]1C[C@@H]1Cl: activation energy 2.79 ± 0.09 eV, reaction energy 0.42 ± 0.02 eV
→ Cl/C=C/C1C=N1: activation energy 3.13 ± 0.09 eV, reaction energy 1.90 ± 0.02 eV
→ C=CC1N=C1Cl: activation energy 3.27 ± 0.09 eV, reaction energy 1.81 ± 0.02 eV
→ C=C=CC#N.Cl: activation energy 3.40 ± 0.02 eV, reaction energy 1.30 ± 0.02 eV  (loss of hydrogen chloride)
→ ClC1C=C=NC1: activation energy 4.02 ± 0.02 eV, reaction energy 3.12 ± 0.09 eV

**CC(=O)O/C=C/C#N**
→ C#CC#N.CC(=O)O: activation energy 2.50 ± 0.02 eV, reaction energy 1.33 ± 0.02 eV  (loss of acetic acid)
→ C=C=O.N#C/C=C/O: activation energy 2.85 ± 0.02 eV, reaction energy 1.53 ± 0.02 eV  (loss of ketene)
→ CC=O.N#CC=C=O: activation energy 3.04 ± 0.02 eV, reaction energy 1.32 ± 0.02 eV  (loss of acetaldehyde)
→ C=C(O)O/C=C/C#N: activation energy 3.42 ± 0.02 eV, reaction energy 1.13 ± 0.02 eV  ([1,3] hydrogen shift)

**N#C/C=C\Cl**
→ [C-]#[N+]/C=C\Cl: activation energy 2.59 ± 0.02 eV, reaction energy 1.00 ± 0.02 eV  ([1,2] shift of a group)
→ N=C=C=CCl: activation energy 4.59 ± 0.02 eV, reaction energy 1.63 ± 0.02 eV

**CC(=O)C/C=C\C#N**
→ CC(=O)/C=C/C=C=N: activation energy 2.55 ± 0.02 eV, reaction energy 0.91 ± 0.02 eV  ([1,5] hydrogen shift)

**C=CC=C.CN(C)/C=C/C#N**
→ CN(C)[C@@H]1CC=CC[C@H]1C#N: activation energy 1.15 ± 0.03 eV, reaction energy -1.41 ± 0.03 eV  ([4+2] cycloaddition)
→ CN(C)/C=C/C1=NCC=CC1: activation energy 1.39 ± 0.03 eV, reaction energy -0.92 ± 0.03 eV  ([4+2] cycloaddition)
→ C/C=C\CCN(C)/C=C/C#N: activation energy 2.07 ± 0.09 eV, reaction energy -1.00 ± 0.03 eV  (addition)
→ C=CCCN=C=C=CN(C)C: activation energy 2.39 ± 0.04 eV, reaction energy 0.93 ± 0.03 eV  (addition)
→ C=C=CC/N=C/C=C/N(C)C: activation energy 2.53 ± 0.03 eV, reaction energy 0.59 ± 0.03 eV  (addition)

**C=CC=C.N#C/C=C\N**
→ N#C[C@@H]1CC=CC[C@@H]1N: activation energy 1.20 ± 0.03 eV, reaction energy -1.51 ± 0.03 eV  ([4+2] cycloaddition)
→ C=C[C@@H](C)[C@@H](C#N)C=N: activation energy 1.57 ± 0.03 eV, reaction energy -0.59 ± 0.03 eV  (addition)

**C=CC=C.N#C/C=C/CCO**
→ N#C[C@@H]1CC=CC[C@H]1CCO: activation energy 0.88 ± 0.03 eV, reaction energy -1.83 ± 0.03 eV  ([4+2] cycloaddition)
→ OCC/C=C/C1=NCC=CC1: activation energy 1.32 ± 0.03 eV, reaction energy -1.06 ± 0.03 eV  ([4+2] cycloaddition)
→ C=C[C@@H]1CN=C=C[C@H]1CCO: activation energy 1.98 ± 0.03 eV, reaction energy 0.97 ± 0.03 eV  ([4+2] cycloaddition)
→ C=C=CCC(C#N)CCCO: activation energy 2.02 ± 0.03 eV, reaction energy -0.42 ± 0.03 eV  (addition)

**C=CC=C.N#C/C=C/CO**
→ C=C[C@@H](C)[C@H](C#N)/C=C\O: activation energy 1.42 ± 0.03 eV, reaction energy -1.08 ± 0.03 eV  (addition)
→ C=C[C@@H](C)[C@@H](C#N)/C=C\O: activation energy 1.43 ± 0.03 eV, reaction energy -1.07 ± 0.03 eV  (addition)
→ C=C[C@@H]1CN=C=C[C@@H]1CO: activation energy 1.84 ± 0.03 eV, reaction energy 0.89 ± 0.03 eV  ([4+2] cycloaddition)
→ C=C=CCC(C#N)CCO: activation energy 1.97 ± 0.03 eV, reaction energy -0.45 ± 0.03 eV  (addition)
→ C=CC(C)OC/C=C/C#N: activation energy 2.26 ± 0.03 eV, reaction energy -0.63 ± 0.03 eV  (addition)

**C=CC=C.N#C/C=C/c1ccco1**
→ C=C[C@@H]1C[C@]2(/C=C/C#N)C=C[C@H]1O2: activation energy 1.21 ± 0.04 eV, reaction energy -0.25 ± 0.04 eV  ([4+2] cycloaddition)
→ C=CC(=C)C1C=CO/C1=C/CC#N: activation energy 2.40 ± 0.10 eV, reaction energy -0.17 ± 0.04 eV  (addition)

**C=CC#N.C=CC=C**
→ N#CC1CC=CCC1: activation energy 0.84 ± 0.02 eV, reaction energy -1.94 ± 0.02 eV  ([4+2] cycloaddition)
→ C=CC1=NCC=CC1: activation energy 1.32 ± 0.02 eV, reaction energy -1.06 ± 0.02 eV  ([4+2] cycloaddition)
→ C=CC1CC=C=NC1: activation energy 1.86 ± 0.03 eV, reaction energy 0.84 ± 0.03 eV  ([4+2] cycloaddition)
→ C=C=C=NC(C)C=C: activation energy 2.26 ± 0.03 eV, reaction energy 0.93 ± 0.02 eV  (addition)
→ C=C=C=NCCC=C: activation energy 2.39 ± 0.03 eV, reaction energy 1.01 ± 0.02 eV  (addition)

**C=CC=C.N#C/C=C/N**
→ N#C[C@@H]1CC=CC[C@H]1N: activation energy 1.04 ± 0.03 eV, reaction energy -1.63 ± 0.03 eV  ([4+2] cycloaddition)
→ N/C=C/C1=NCC=CC1: activation energy 1.41 ± 0.03 eV, reaction energy -0.94 ± 0.03 eV  ([4+2] cycloaddition)
→ C=C[C@@H]1CN=C=C[C@H]1N: activation energy 2.07 ± 0.03 eV, reaction energy 1.20 ± 0.03 eV  ([4+2] cycloaddition)
→ C=CCCN=C=C=CN: activation energy 2.42 ± 0.03 eV, reaction energy 0.96 ± 0.03 eV  (addition)